Computed reactions, easiest found (gas phase, no zero-point energy; reactants and products apart; closed-shell steps only)

C=C1[C@@H](C)CC=CO[C@]1(C)O
- C/C(O)=C1/C[C@H](C=O)C[C@@H]1C: energy change -14.9 ± 0.5 kcal/mol, Ea = 32.3 ± 0.5 kcal/mol
- C=C(C(C)=O)C(C)C/C=C\O: energy change -4.0 ± 0.5 kcal/mol, Ea = 39.8 ± 0.4 kcal/mol
C=C(CCO)C(C)([SiH3])Cl
- C=C(CCO)C(C)[SiH2]Cl: energy change -39.1 ± 0.6 kcal/mol, Ea = 39.3 ± 0.6 kcal/mol
- C=C(C)C(C)([SiH3])Cl.C=O: energy change +16.7 ± 0.6 kcal/mol, Ea = 43.2 ± 0.6 kcal/mol
- C=C(CCO[SiH3])C(C)Cl: energy change -25.7 ± 0.6 kcal/mol, Ea = 50.1 ± 0.6 kcal/mol
- C=C(CCO)C(C)=[SiH2].Cl: energy change +30.6 ± 0.6 kcal/mol, Ea = 64.5 ± 2.1 kcal/mol
- C=CC(=C)C(C)([SiH3])Cl.O: energy change +10.3 ± 0.6 kcal/mol, Ea = 68.5 ± 0.6 kcal/mol
- C[C@@]([SiH3])(Cl)[C@@H]1CCOC1: energy change -8.9 ± 0.6 kcal/mol, Ea = 74.9 ± 0.6 kcal/mol
- C[C@@]([SiH3])(Cl)[C@H]1CCOC1: energy change -9.3 ± 0.6 kcal/mol, Ea = 75.0 ± 0.6 kcal/mol
CC1([SiH2]N)CON1
- C=O.CC(=N)[SiH2]N: energy change -28.8 ± 0.5 kcal/mol, Ea = 37.0 ± 2.1 kcal/mol
- C=C(C)NO[SiH2]N: energy change -42.4 ± 0.5 kcal/mol, Ea = 52.8 ± 0.5 kcal/mol
C=C(/C=C(\C)BC)C(C)O
- C=C(BC)/C=C(\C)C(C)O: energy change -0.3 ± 0.7 kcal/mol, Ea = 37.1 ± 0.7 kcal/mol
- CB[C@@]1(C)C=C([C@H](C)O)C1: energy change +10.9 ± 0.7 kcal/mol, Ea = 49.5 ± 0.7 kcal/mol
- C=C1[C@@H](C)O[C@@H]1[C@H](C)BC: energy change +14.4 ± 0.7 kcal/mol, Ea = 65.7 ± 0.7 kcal/mol
- C=C[C@@H](BC)C(=C)[C@@H](C)O: energy change +7.2 ± 0.7 kcal/mol, Ea = 72.6 ± 2.1 kcal/mol
- CB[C@@H]1C=C([C@@H](C)O)CC1: energy change -12.1 ± 0.7 kcal/mol, Ea = 85.1 ± 0.7 kcal/mol
C/C=N/N(C)C(C)(C)NC
- C/C=N/NC.CN=C(C)C: energy change +13.0 ± 0.7 kcal/mol, Ea = 51.4 ± 0.7 kcal/mol
- CC1NN(C)C(C)(C)N1C: energy change -5.3 ± 0.7 kcal/mol, Ea = 52.9 ± 0.7 kcal/mol
- C/[C-]=N/[NH+](C)C(C)(C)NC: energy change +45.7 ± 0.7 kcal/mol, Ea = 53.4 ± 0.7 kcal/mol
C/N=C\CCN.CC(C)(S)CO
- CN[C@@H](CCN)C[C@](C)(S)CO: energy change -20.8 ± 0.8 kcal/mol, Ea = 87.6 ± 0.8 kcal/mol